Lowest calculated barriers found (electronic energies, gas phase; relative to separate molecules; products in contact; closed-shell steps only; from a machine-learned potential)

CN(C)c1ccccn1.NO

| product | reaction energy (kcal/mol) | barrier (kcal/mol) | kind |
|---|---|---|---|
| CN(C)C1=CC=CC(ON)N1 | 11 ± 1 | 42 ± 1 | addition |
| CN(C)C1(ON)C=CCC=N1 | 18 ± 1 | 52 ± 1 | addition |
| C[N+](C)=C1CC=CC=N1.N[O-] | 43 ± 2 | 55 ± 1 | hydrogen transfer between molecules |

CC(=O)c1ccccn1.NO

| product | reaction energy (kcal/mol) | barrier (kcal/mol) | kind |
|---|---|---|---|
| CC(O)(NO)c1ccccn1 | -14 ± 1 | 31 ± 1 | addition |
| CC(O)(ON)c1ccccn1 | -12 ± 1 | 34 ± 1 | addition |